Loss of formaldehyde: 14 computed examples (electronic energies, gas phase; products apart, ions in contact; closed-shell steps only; from a machine-learned potential)

(reaction energy, barrier; kcal/mol)
C[C@]1(C=O)CNC[C@H]1N | C=O.CC1=CNCC1N | 24.8 ± 0.6 | 61.6 ± 0.6
COC(C)(SC)C(C)=S | C=O.CS/C(C)=C(\C)S | 12.4 ± 0.6 | 45.6 ± 0.6
NC1CC(CO)=CCC1=S | C=O.NC1CC=CCC1=S | 19.6 ± 0.7 | 90.2 ± 0.7
COCCC#CCCl | C=C=C(C)CCl.C=O | 6.3 ± 0.6 | 90.2 ± 0.6
C=C1CC(Br)=C(C)/C1=N/OC | C=C1CC(Br)=C(C)C1=N.C=O | -13.7 ± 0.8 | 70.3 ± 0.8
COCC(N)(CO)SSC | C=O.COCC(N)SSC | 24.0 ± 0.7 | 96.4 ± 0.7
COC[S+]=C=NCCN | C=O.C[NH2+]CCN=C=S | -16.9 ± 0.6 | 26.0 ± 0.6
C/C=C(\C)C(C)OC | C/C=C(/C)CC.C=O | 12.3 ± 0.3 | 50.5 ± 0.3
CCC1(CO)CC(P)=CCO1 | C=O.CCC1CC(P)=CCO1 | 20.1 ± 0.8 | 97.2 ± 0.8
CO/C(Br)=C(\C)OCO | C=O.COC(Br)C(C)=O | 0.0 ± 0.6 | 35.1 ± 0.6
C=C=CN(C=O)CC | C#C/C=N/CC.C=O | 45.2 ± 0.6 | 78.3 ± 0.6
C=C/C(C[Si](C)(C)C)=[O+]/COC | C=C/C(C[Si](C)(C)C)=[O+]/C.C=O | 8.2 ± 0.8 | 68.6 ± 0.9
C=C(CO)[SiH](CCl)OC | C=C(CO)[SiH2]CCl.C=O | 51.1 ± 0.6 | 85.0 ± 0.6
COC(O)(S)C=C=O | C=O.O=C/C=C(\O)S | -0.1 ± 0.6 | 54.1 ± 0.6